[1,2] hydrogen shift, calculated (gas phase, no zero-point energy; closed-shell steps only)

reaction energy in kcal/mol
CBC=O>>C[BH2-]C#[O+]  -16.4 ± 0.3
O=NC(CF)c1cccs1>>[O-]/[NH+]=C(/CF)c1cccs1  -12.2 ± 0.7
O=NC(CC(=O)O)c1ccncc1>>O=C(O)C/C(=[NH+]/[O-])c1ccncc1  -8.2 ± 0.9
CSCCN=O>>CSC/C=[NH+]/[O-]  -4.8 ± 0.4
CC(C#N)N=O>>C/C(C#N)=[NH+]/[O-]  -6.7 ± 0.4
CCC1=C(N)NC1>>CCC1[CH-][NH+]=C1N  37.3 ± 0.5